Lowest calculated barriers found (gas phase, no zero-point energy; reactants and products apart)

product, reaction energy, barrier (kcal/mol)

Reactions of N/C(CBr)=C(/S)OCF
NC(=C=S)CBr.OCF	+23.4 ± 0.6	42.8 ± 0.6
Reactions of C[NH+]1[BH2-]C1NO
BN(C)C=N.O	-54.9 ± 0.4	34.2 ± 0.5  (loss of water)
C[NH+]1[BH2-]C1[NH2+][O-]	+18.2 ± 0.4	44.9 ± 0.4
C[NH+]([BH2-]O)C=N	-60.9 ± 0.4	46.1 ± 0.4
Reactions of C/C=C(\C)NP.CCSC(O)S
CCS[C@@H](O)S[C@](C)(CC)NP	-17.9 ± 0.8	19.1 ± 0.8  (addition)
CCS[C@@H](O)S[C@@H](C)[C@H](C)NP	-17.7 ± 0.8	51.3 ± 0.8  (addition)
C/C=C(\C)N=P.CCSCO.S	+21.5 ± 0.8	68.2 ± 2.2  (loss of hydrogen sulfide)